Isomers by computed energy, kcal/mol (gas phase, no zero-point energy; best shapes found)

| isomer | energy |
|---|---|
| CC(=O)[C@@H]1O[C@@H]2C[C@H]1C=CO2 | 0.0 |
| C=C1O[C@@H](C)O[C@H]1/C=C\C=O | 20.3 ± 0.5 |
| C=COC(/C=C\C=O)C(C)=O | 26.7 ± 0.5 |
| C=CO/C(=C/C=C\O)C(C)=O | 27.6 ± 0.5 |
| C=COC(/C=C\C=O)=C(\C)O | 32.7 ± 0.5 |
| C=CO[C@@H]1[C@H]2C=CO[C@]1(C)O2 | 42.2 ± 0.5 |

---

| isomer | energy |
|---|---|
| NNC1=C(C=S)C(Cl)C=C1 | 0.0 |
| N/N=C1/CCC(Cl)C1=C=S | 6.1 ± 0.7 |
| NNC1=CCC(Cl)C1=C=S | 16.1 ± 0.7 |
| C=C/C(NN)=C1/C(=S)C1Cl | 47.5 ± 0.7 |
| NN1C2=CCC(Cl)C2=C1S | 51.2 ± 0.7 |
| N[N-]C1=CC[C@@H](Cl)[C@@H]1C#[S+] | 52.8 ± 2.1 |

---

| isomer | energy |
|---|---|
| C=C1CSN=C([C@@H](O)Cl)[C@H]1C | 0.0 |
| C=C1C[SH+][N-]C(C(O)Cl)=C1C | 30.7 ± 0.8 |
| C=C1C[C@@](N=S)([C@@H](O)Cl)[C@H]1C | 40.7 ± 2.1 |

---

| isomer | energy |
|---|---|
| C[Si@@H]1C=NC[C@]1(N)CN | 0.0 |
| C=NC[C@]1(N)CN[Si@H]1C | 1.9 ± 0.6 |
| C[Si@@H]1[C@@H]2NC[C@@]1(CN)N2 | 19.0 ± 0.6 |
| C[Si@@H]1C=NC[C@]1([NH3+])[CH-]N | 66.1 ± 0.6 |

---

| isomer | energy |
|---|---|
| OC(CC=S)C[SiH2]Br | 0.0 |
| O[C@@H]1C[SiH2][C@H](SBr)C1 | 11.4 ± 0.6 |
| C[SiH2]C(CC=O)SBr | 14.0 ± 0.6 |

---

| isomer | energy |
|---|---|
| CC1=C(C)/C(=N/O)CC1 | 0.0 |
| CC1=C(N=O)CCC1C | 20.5 ± 0.6 |
| CC1=C(C)C(N=O)CC1 | 22.6 ± 0.6 |
| CC/C(C)=C(/C)C#[N+][O-] | 31.5 ± 0.6 |
| C/C=C(/C)C(C)=C=NO | 41.4 ± 0.6 |